Isomers by computed energy, kcal/mol (gas phase, electronic energies; best shapes found; ±0.6 kcal/mol)

C/C(O)=C/c1ccno1  0
CC(=O)/C=C1\CC=NO1  7
C=C(O)/C=C1\CC=NO1  21

---

CC1=N[C@H](O)[C@](C)(F)C1  0
C=C1C[C@@](C)(F)[C@@H](O)N1  6
CC(=N)CC(C)(F)C=O  13

---

CC[C@H](C)[C@@H]1OC[C@H](C)O1  0
CC/C(C)=C/OC(C)CO  12
CC[C@H](C)[C@H]1O[C@@H](C)[C@H]1O  14

---

CC(O)C(=[NH2+])O  0
CC(O)C([NH3+])=O  15
CC(O)C(=N)[OH2+]  44

---

C=C/C=C(/C=S)CC  0
C=C/C=C(\C=S)CC  2
CC[C@]12C=C[C@H]1SC2  15
CCC1(C=S)C=CC1  18
CC[C@]12C=C[C@H]1[C@H]2S  37

---

C/C(Cl)=C1\CC1=O  0
C=C(Cl)C1=C(O)C1  11
C/C(Cl)=C1C=C\1O  15

---

FC1(CBr)NCNO1  0
FCC1(Br)NCNO1  9
ONC/N=C(\Br)CF  18
ONCN/C(Br)=C\F  26
[O-][NH2+]C/N=C(/Br)CF  42

---

C=C1C[C@H](C)C[C@@]1(C)Cl  0
C=C(C)C(C)(Cl)/C=C/C  18
C=C1C[C@H](CC)[C@@]1(C)Cl  21
C=C(C)[C@]1(Cl)C[C@H]1CC  25

---

CC/C=C/C(=C\C(C)=N)CO  0
CC/C=C\C(=C/C(C)=N)CO  4
CCC=C=C(/C=C(/C)N)CO  11
C/C=C/C1=C(CO)[C@H]1[C@@H](C)N  32

---

CC1=NCOC1(C)Br  0
C=C1NCOC1(C)Br  13
C=C(Br)/C(C)=N\CO  26